Calculated barriers for different R in [R][SiH2]Cl with formonitrile oxide (addition) (gas phase, no zero-point energy; relative to separate molecules; lowest routes found; from a machine-learned potential, ±0.5 kcal/mol)

R = silyl: C#[N+][O-].[SiH3][SiH2]Cl → O/N=C\[SiH]([SiH3])Cl

| R | barrier relative to R = H (kcal/mol) | reaction energy (kcal/mol) |
|---|---|---|
| trifluoromethyl | -2 | -39 |
| silyl | -1 | -41 |
| carbamoyl | -1 | -40 |
| hydroxy | -1 | -42 |
| mercapto | -1 | -40 |
| cyano | 0 | -40 |
| 2-hydroxyethyl | 0 | -41 |
| chloro | 0 | -38 |
| ethynyl | 0 | -40 |
| H | 0 | -40 |
| propynyl | 0 | -40 |
| trifluoromethoxy | 1 | -40 |
(R = H: 28 kcal/mol)